Isomers, calculated energies in kcal/mol (gas phase, electronic energies; best shapes found)

isomer,energy
C=CC(C)Cl,0.0
C/C=C/CCl,0.1 ± 0.3
CC/C=C/Cl,1.4 ± 0.3

isomer,energy
CC(=O)c1ccncc1,0.0
C=C(O)c1ccncc1,10.9 ± 0.6
C/C([O-])=C1\C=C[N+]#CC1,78.0 ± 2.1
C/C([O-])=C1/C=C[N+]#CC1,79.5 ± 2.1

isomer,energy
O[C@@H]1C=C[C@@H](Br)[C@H]1S,0.0
O[C@H]1[C@@H]2S[C@H]1C[C@H]2Br,3.7 ± 0.6
O=C/C=C\C(Br)CS,8.0 ± 0.6
S[C@H]1[C@@H]2O[C@@H]2C[C@H]1Br,11.1 ± 0.6

isomer,energy
CC#CC(=O)COc1ccccc1,0.0
CC#C/C(O)=C/Oc1ccccc1,4.7 ± 0.5
CC1=C=C2COC3=CC=C[C@@H](O2)[C@@H]13,69.0 ± 0.7

isomer,energy
CN(CO)C(C)(N)S,0.0
CN(CO)C(N)CS,1.1 ± 0.6
CN(CO)C([NH3+])[CH-]S,52.3 ± 0.6

isomer,energy
C#CCC1=C(N)CC(C)NC1,0.0
C#CC/C(C/N=C/C)=C(/C)N,14.1 ± 0.8
C#CC/C=C(\N)CC(C)N=C,17.1 ± 0.8
C#CC/C(CN)=C(N)/C=C\C,17.2 ± 0.8

isomer,energy
CCC/C=C/C(=O)C(F)F,0.0
C=C(CC)CC(=O)C(F)F,1.4 ± 0.7
O=C(CC1CCC1)C(F)F,6.4 ± 0.7
O/C(=C\C1CCC1)C(F)F,13.2 ± 0.7

isomer,energy
CO/C=C/CC(C)=O,0.0
CO/C=C/CCC=O,6.5 ± 0.3
CO/C=C/CC1CO1,28.5 ± 0.3

isomer,energy
CC(=O)/C=C\CC1CC1,0.0
CC1=CCC[C@@H]2C[C@@H]2O1,2.9 ± 0.4
C/C(O)=C/C1CC12CC2,21.3 ± 0.4
C[C@@H]1O[C@H]1/C=C\C1CC1,23.6 ± 0.4
CC(O)=C=CCC1CC1,24.2 ± 0.4

isomer,energy
O=CC(COC(F)(F)F)C(F)(F)F,0.0
C=CC(OC(F)(F)F)OC(F)(F)F,7.3 ± 0.9
FC(F)(F)O/C=C\COC(F)(F)F,8.0 ± 0.9